Calculated relative energies of isomers, eV (gas phase, no zero-point energy; best shapes found; ±0.018 eV)

CC#CPCN < CC(=C=P)CN < CC=C=PCN < CC1=P(CN)=C1
0.00, 0.02, 0.06, 0.23